Computed reactions, easiest found (gas phase, no zero-point energy; reactants and products apart; closed-shell steps only; from a machine-learned potential)

**OCCC1(O)COC1**

| product | reaction energy (kJ/mol) | barrier (kJ/mol) | kind |
|---|---|---|---|
| COCC(=O)CCO | -51 ± 1 | 265 ± 1 |  |
| OCC1(O)CCOC1 | -80 ± 1 | 267 ± 1 |  |
| O.OCC=C1COC1 | +84 ± 1 | 319 ± 1 | loss of water |
| O.OCCC1=COC1 | +85 ± 1 | 343 ± 1 | loss of water |
| C=O.CC1(O)COC1 | +84 ± 1 | 408 ± 1 | loss of formaldehyde |

* * *

**C=NC(C)S.N#CC(Br)OCl**

| product | reaction energy (kJ/mol) | barrier (kJ/mol) | kind |
|---|---|---|---|
| C/C(S)=N/CC(=N)C(Br)OCl | -107 ± 3 | 127 ± 3 | addition |
| C/C(S)=N/C/N=C/C(Br)OCl | -86 ± 3 | 139 ± 3 | addition |
| C=N[C@H](C)SC(=N)[C@H](Br)OCl | -67 ± 3 | 205 ± 3 | addition |

* * *

**C[Si@H]1C[C@@H]1O.S=C1NCS1**

| product | reaction energy (kJ/mol) | barrier (kJ/mol) | kind |
|---|---|---|---|
| C[Si@H]1SCNC(=S)C[C@@H]1O | -305 ± 3 | 181 ± 3 |  |

* * *

**CC/N=C1\N=C(C)CN1C**

| product | reaction energy (kJ/mol) | barrier (kJ/mol) | kind |
|---|---|---|---|
| CC/N=C1\[N-]C(C)C=[N+]1C | +123 ± 3 | 192 ± 3 | [1,2] hydrogen shift |
| CC/N=C1\[N-]C(C)=C[NH+]1C | +121 ± 3 | 275 ± 3 | [1,2] hydrogen shift |

* * *

**Clc1no[nH][nH]o1**

| product | reaction energy (kJ/mol) | barrier (kJ/mol) | kind |
|---|---|---|---|
| N=[NH+]O/N=C(\[O-])Cl | -58 ± 2 | 19 ± 2 | ring opening |

* * *

**CC(=O)[C@@]1(C)[C@@H](C)[C@H]1CO**

| product | reaction energy (kJ/mol) | barrier (kJ/mol) | kind |
|---|---|---|---|
| C[C@H]1[C@H]2CO[C@](C)(O)[C@@]12C | -31 ± 2 | 154 ± 2 |  |
| C/C(O)=C(\C)C(C)/C=C\O | -3 ± 2 | 183 ± 2 |  |
| C=C(O)[C@@]1(C)[C@@H](C)[C@H]1CO | +40 ± 2 | 284 ± 2 | [1,3] hydrogen shift |
| C=CC(C)(CCO)C(C)=O | -6 ± 2 | 338 ± 9 |  |
| C=O.CC(=O)[C@]1(C)C[C@@H]1C | +72 ± 2 | 385 ± 2 | loss of formaldehyde |